Calculated reactions (gas phase, no zero-point energy; relative to separate molecules; closed-shell steps only; machine-learned potential, ±0.6 kcal/mol)

Reactions of O=C1N2CC12Br.O=C1NC2=C1C2

| product | barrier (kcal/mol) | kind |
|---|---|---|
| O=C1[NH+]=C2C[C@@]12[C@@]1(Br)CN=C1[O-] | -0.6 |  |

---

Reactions of C1CC2=C(O1)S2

| product | barrier (kcal/mol) | kind |
|---|---|---|
| SC1=CCO[C]1 | 60.4 |  |

---

Reactions of CCC(P)N1CCCCO1

| product | barrier (kcal/mol) | kind |
|---|---|---|
| C=CCCN(O)C(P)CC | 80.0 |  |

---

Reactions of CSN1CN(C)C1

| product | barrier (kcal/mol) | kind |
|---|---|---|
| C=S.CN1CNC1 | 53.5 |  |

---

Reactions of C/N=C(/N)Br.CB(S)CCN

| product | barrier (kcal/mol) | kind |
|---|---|---|
| C/N=C(/N)[NH2+]CCB(C)S.[Br-] | 19.6 | substitution at carbon |
| CN/C(N)=[NH+]/CCB(C)S.[Br-] | 45.8 |  |

---

Reactions of c1cc2oc1CPC2

| product | barrier (kcal/mol) | kind |
|---|---|---|
| C=C1C=CC2(CP2)O1 | 9.8 | [1,5] shift of a group |
| O=C1CPCC2=CC12 | 25.4 | [1,3] shift of a group |
| C1=C2CP3CC3(C1)O2 | 52.7 |  |